Calculated reactions (electronic energies, gas phase; machine-learned potential, ±2 kJ/mol)

reaction, barrier (kJ/mol)
CC(=C=CN)C=O>>CC1=C(C=N)C1O,184
CC(=C=CN)C=O>>Cc1coc(N)c1,186
CC(=C=CN)C=O>>C/C(C=O)=C\C=N,214
CC(=C=CN)C=O>>C/C(C=O)=C/C=N,220